Easiest reactions found, calculated (electronic energies, gas phase; products apart; closed-shell steps only; ±0.6 kcal/mol)

Reactions of C=C(Cl)C(C)(CC)CF
- C/C(Cl)=C(/C)CF.C=C: barrier 58.2 kcal/mol   reaction energy +25.5 kcal/mol
- C/C(Cl)=C(\C)CF.C=C: barrier 61.7 kcal/mol   reaction energy +25.6 kcal/mol
- CC[C@@]1(C)C[C@@]1(Cl)CF: barrier 80.9 kcal/mol   reaction energy +7.4 kcal/mol
- C=C(CC)CF.C=CCl: barrier 110.8 kcal/mol   reaction energy +27.4 kcal/mol